Calculated reactions, lowest barriers found (gas phase, electronic energies; reactants and products apart; closed-shell steps only; machine-learned potential)

Reactions of [O-]C1=CC[S+]=C1

| product | reaction energy (kcal/mol) | barrier (kcal/mol) | kind |
|---|---|---|---|
| C=CC(=O)C=S | -11.6 ± 2.0 | 15.4 ± 2.0 | ring opening |
| O=C1[C@@H]2CS[C@H]12 | 13.6 ± 2.0 | 17.5 ± 2.0 | ring closure (ring of 3) |
| [O-]C1=C[S+]=CC1 | -7.6 ± 2.1 | 24.8 ± 2.0 | [1,5] hydrogen shift |
| [O-]c1cc[sH+]c1 | 13.5 ± 2.0 | 30.6 ± 2.0 | [1,5] hydrogen shift |
| OC1=CCS[C]1 | 8.7 ± 2.0 | 47.0 ± 2.0 | [1,3] hydrogen shift |

Reactions of C[BH-]([N+]#CCCP)C(C)(C)Cl

| product | reaction energy (kcal/mol) | barrier (kcal/mol) | kind |
|---|---|---|---|
| CB(/N=C(\Cl)CCP)C(C)C | -22.2 ± 0.8 | 33.8 ± 0.8 |  |
| C[BH-](/[NH+]=C1\CCP1)C(C)(C)Cl | -0.4 ± 0.8 | 82.3 ± 0.8 |  |
| CPCC#[N+][BH-](C)C(C)(C)Cl | -4.8 ± 0.8 | 114.3 ± 2.2 |  |

Reactions of CON/C(=C\C#CCF)CN

| product | reaction energy (kcal/mol) | barrier (kcal/mol) | kind |
|---|---|---|---|
| C=O.N=C(CN)CC#CCF | -21.4 ± 0.8 | 35.9 ± 0.8 | loss of formaldehyde |
| C=C=C=C=C(CN)NOC.F | 29.1 ± 0.8 | 82.7 ± 0.8 | loss of hydrogen fluoride |

Reactions of C=C(OCC)N(C)N

| product | reaction energy (kcal/mol) | barrier (kcal/mol) | kind |
|---|---|---|---|
| CCO/C(C)=[N+](\C)[NH-] | 15.3 ± 0.6 | 39.6 ± 0.6 | [1,4] hydrogen shift |
| C=C.CC(=O)N(C)N | -6.3 ± 0.6 | 42.5 ± 0.6 | loss of ethylene |
| C=C([O-])[N+](C)(N)CC | 8.2 ± 0.6 | 61.8 ± 0.6 | [1,3] shift of a group |

Reactions of CC1=CC[C@](C)(N)[C@H](C)O1

| product | reaction energy (kcal/mol) | barrier (kcal/mol) | kind |
|---|---|---|---|
| C=CC(C)(N)CCC(C)=O | 7.3 ± 0.7 | 58.8 ± 0.7 |  |
| C[C@@H]1O[C@@]2(C)CC[C@]1(C)N2 | -6.8 ± 0.7 | 71.6 ± 0.7 |  |
| CC1=CCC(C)([NH3+])[C-](C)O1 | 77.7 ± 0.7 | 80.8 ± 0.7 | [1,3] hydrogen shift |
| C=C[C@H](C)O[C@@H](C)C(C)=N | 21.8 ± 0.7 | 80.9 ± 0.7 |  |
| C/C=C/CC(C)(N)C(C)=O | 6.0 ± 0.7 | 99.5 ± 0.7 |  |
| C/C=C(/C)OC(C)C(C)=N | 18.6 ± 0.7 | 100.8 ± 0.7 |  |

Reactions of C[C@]1(C(=O)Cl)CC[C@H]1N

| product | reaction energy (kcal/mol) | barrier (kcal/mol) | kind |
|---|---|---|---|
| C/C(CCC=N)=C(/O)Cl | 11.3 ± 0.6 | 26.1 ± 0.6 |  |
| C/C(CCC=N)=C(\O)Cl | 12.4 ± 0.7 | 44.2 ± 0.6 |  |
| C[C@]12CC[C@H]1N[C@]2(O)Cl | 21.2 ± 0.6 | 58.4 ± 0.6 |  |
| C=CC(N)/C(C)=C(\O)Cl | 20.9 ± 0.6 | 67.9 ± 2.1 |  |
| CC1(C(=O)Cl)C=CC1.N | 21.7 ± 0.6 | 71.7 ± 0.6 | loss of ammonia |
| CC(=C=O)C(N)CCCl | 9.9 ± 0.6 | 86.7 ± 0.6 |  |

Reactions of N=C=C=CN=N

| product | reaction energy (kcal/mol) | barrier (kcal/mol) | kind |
|---|---|---|---|
| C#CC=N.N#N | -57.4 ± 0.4 | 11.7 ± 0.4 | loss of nitrogen |
| N=C=C1C=NN1 | -1.5 ± 0.5 | 37.2 ± 0.4 | ring closure (ring of 4) |
| C1#CNNN=C1 | 40.2 ± 0.4 | 52.9 ± 0.4 | ring closure (ring of 6) |

Reactions of C/C=C1\[C]NN1C.C[C@]1(O)N[C@@H]1N

| product | reaction energy (kcal/mol) | barrier (kcal/mol) | kind |
|---|---|---|---|
| C/C=C1\[C@@H](N2[C@H](N)[C@@]2(C)O)NN1C | -52.1 ± 0.9 | 22.8 ± 0.9 | addition |
| C/C=C(/[CH-]/[NH+]=N/C)O[C@@]1(C)N[C@@H]1N | -48.2 ± 0.9 | 41.1 ± 0.9 |  |